[R]C=C=O with hydrogen sulfide (addition): calculated barriers against R (gas phase, electronic energies; relative to separate molecules; lowest routes found)

R = carboxymethyl: O=C=CCC(=O)O.S → O=C(O)CCC(=O)S

barrier, reaction energy (kcal/mol)
ethynyl: 34.8 ± 0.5, -28.3 ± 0.4
carboxymethyl: 34.5 ± 0.6, -32.8 ± 0.6
4-methoxyphenyl: 33.9 ± 0.8, -28.7 ± 0.8
cyclobutyl: 34.3 ± 0.6, -30.9 ± 0.6
ethyl: 33.8 ± 0.4, -31.8 ± 0.4
methoxy: 24.1 ± 0.5, -41.2 ± 0.4
cyclopropyl: 35.9 ± 0.5, -30.7 ± 0.5
propargyl: 34.2 ± 0.5, -32.9 ± 0.5
methylthio: 34.2 ± 0.5, -30.1 ± 0.4
dimethylphosphino: 35.1 ± 0.5, -25.2 ± 0.5
bromo: 30.1 ± 0.4, -34.4 ± 0.3
aminomethyl: 33.4 ± 0.4, -32.3 ± 0.4
phenyl: 34.5 ± 0.7, -28.1 ± 0.7